Isomers, calculated energies in kJ/mol (gas phase, electronic energies; best shapes found; from a machine-learned potential)

isomer,energy
C=C1C[C@@H](C)[C@@H](Cl)O1,0
C=C1CC(C)(Cl)CO1,9 ± 2
C=C1CC(CCl)CO1,19 ± 2
C=CCC(C)(Cl)C=O,32 ± 2
C#CCC(C)(Cl)CO,114 ± 2

isomer,energy
O=[N+]=C=C1/C(=N/[O-])C12CC2,0
O=NC1=C=C(N=O)C12CC2,106 ± 9

isomer,energy
C=C=C(C#N)[C@@H](S)[C@H](C)C=C,0
C#C[C@]12C(=N)C[C@H]1[C@@H](C)[C@@H]2S,86 ± 3
C#CC(=C=N)[C@@H](S)[C@H](C)C=C,104 ± 3

isomer,energy
[SiH3]C1CC=CO1,0
O=CCC1C[SiH2]1,29 ± 2
C1O[C@@H]2C[C@H]1[SiH2]2,35 ± 2
C=COCC=[SiH2],139 ± 2
C=CCOC=[SiH2],162 ± 2
C1[OH+][C@@H]2C[C@H]1[SiH-]2,249 ± 2

isomer,energy
SC1CCPC1,0
CCCC1PS1,2 ± 2
SC1CCCP1,3 ± 2
CCCPC=S,71 ± 2
C1CC2S[PH2]2C1,114 ± 2

isomer,energy
CC1COC(=S)/C1=C/N,0
C[C@@H]1COC(=S)[C@H]1C=N,23 ± 3
C[C@@H]1COC(=S)[C@@H]1C=N,31 ± 3
CC(CO)C(=C=S)C=N,119 ± 3